Partners for SCC1CO1: lowest calculated barriers found (electronic energies, gas phase; reactants and products apart; closed-shell steps only)

- formic acid → O=COCC(S)CO (barrier 29.8 ± 0.6 kcal/mol, reaction energy -25.4 ± 0.6 kcal/mol)
- 1-methoxybutadiene → COC/C=C\CSCC1CO1 (barrier 38.7 ± 0.8 kcal/mol, reaction energy -15.5 ± 0.8 kcal/mol)
- isoprene → C=C(C)[C@@H](C)SC[C@@H]1CO1 (barrier 41.8 ± 0.7 kcal/mol, reaction energy -20.1 ± 0.7 kcal/mol)
- hydrazine → NNC(CO)CS (barrier 48.6 ± 0.5 kcal/mol, reaction energy -32.1 ± 0.5 kcal/mol)
- silane → [H][H].[SiH3]SCC1CO1 (barrier 50.3 ± 0.4 kcal/mol, reaction energy -8.9 ± 0.4 kcal/mol)
- hydrogen cyanide → N=CSCC1CO1 (barrier 51.1 ± 0.5 kcal/mol, reaction energy -10.3 ± 0.5 kcal/mol)
- trimethylphosphine → CP1(C)(C)CC(CS)O1 (barrier 62.3 ± 2.3 kcal/mol, reaction energy -26.2 ± 0.6 kcal/mol)